Easiest reactions found, calculated (gas phase, no zero-point energy; relative to the pair in contact; products in contact; ±0.5 kcal/mol)

# C=C/C=C\CCl.[OH-]
* C=C[CH-]/C=C/Cl.O, Ea = 5 kcal/mol; ΔE -7 kcal/mol  (hydrogen transfer between molecules)
* C=[C-]/C=C\CCl.O, Ea = 9 kcal/mol; ΔE 8 kcal/mol  (hydrogen transfer between molecules)
* O.[CH-]=C/C=C\CCl, Ea = 14 kcal/mol; ΔE 12 kcal/mol  (hydrogen transfer between molecules)
* C=CC(O)C=C.[Cl-], Ea = 15 kcal/mol; ΔE -35 kcal/mol
# C=C/C=C/C1CC1.[OH-]
* C=C/[C-]=C/C1CC1.O, Ea = 8 kcal/mol; ΔE 7 kcal/mol  (hydrogen transfer between molecules)
* C=C[CH-]C=C1CC1.O, Ea = 9 kcal/mol; ΔE 8 kcal/mol  (hydrogen transfer between molecules)
* C=C/C=C/C1[CH-]C1.O, Ea = 12 kcal/mol; ΔE 11 kcal/mol  (hydrogen transfer between molecules)
* [CH2-]C(O)/C=C/C1CC1, Ea = 22 kcal/mol; ΔE 21 kcal/mol  (addition)
* C=C/C=C/C(O)C[CH2-], Ea = 36 kcal/mol; ΔE 18 kcal/mol
* C=C/C=C/C([CH2-])CO, Ea = 66 kcal/mol; ΔE 6 kcal/mol
# C=C/C=C\C(=C)C.[OH-]
* O.[CH-]=C(C)/C=C\C=C, Ea = 8 kcal/mol; ΔE 6 kcal/mol  (hydrogen transfer between molecules)
* O.[CH-]=C/C=C\C(=C)C, Ea = 8 kcal/mol; ΔE 6 kcal/mol  (hydrogen transfer between molecules)
* C=C/[C-]=C\C(=C)C.O, Ea = 9 kcal/mol; ΔE 4 kcal/mol  (hydrogen transfer between molecules)
* C=C/C=C\C(=C)[CH2-].O, Ea = 13 kcal/mol; ΔE 7 kcal/mol  (hydrogen transfer between molecules)
# C=C/C=C/C(F)(F)F.[OH-]
* C=C/C=[C-]/C(F)(F)F.O, Ea = 2 kcal/mol; ΔE -3 kcal/mol  (hydrogen transfer between molecules)
* C=C/[C-]=C/C(F)(F)F.O, Ea = 6 kcal/mol; ΔE 2 kcal/mol  (hydrogen transfer between molecules)
* C=CC(O)[CH-]C(F)(F)F, Ea = 12 kcal/mol; ΔE -1 kcal/mol  (addition)